Calculated barriers (electronic energies, gas phase; relative to separate molecules; closed-shell steps only)

product, barrier (kcal/mol)

**FC(F)(F)C1CSCO1**
[CH]SCC(O)C(F)(F)F	67.8 ± 0.6
F.FC(F)=C1CSCO1	80.4 ± 0.6  (loss of hydrogen fluoride)
OCS/C=C/C(F)(F)F	81.6 ± 0.6
FC1CSCOC1(F)F	84.0 ± 0.6
OCS/C=C\C(F)(F)F	85.3 ± 0.6
F.FC1(F)[C@@H]2CS[C@H]1O2	102.8 ± 0.7  (loss of hydrogen fluoride)

**CC(C)=C(C)CSNC(O)Cl**
CC(C)=C(C)CSNC=O.Cl	10.1 ± 0.8  (loss of hydrogen chloride)
CC(C)=C(C)CS/N=C\O.Cl	18.5 ± 0.8  (loss of hydrogen chloride)
CC(C)=C(C)CS/N=C/Cl.O	59.5 ± 0.8  (loss of water)

**CSC1C=NO1.N=CCC(O)F**
CSC1C=NO1.F.N=CCC=O	38.0 ± 0.8  (loss of hydrogen fluoride)

**CSC(O)C=S.S=C1CC1CBr**
CS[C@@H](O)[C@@H](S)SC1=C[C@H]1CBr	29.6 ± 0.8  (addition)
CS[C@@H](O)CSSC1=C[C@H]1CBr	30.4 ± 0.8  (addition)
CS[C@@H](C=S)OS[C][C@H](C)CBr	54.2 ± 0.8

**N#CC12OSC=C1S2**
N#Cc1o[s+]cc1[S-]	0.8 ± 0.6  (ring opening)
N#CC1=C(C=S=O)S1	20.1 ± 0.7  (ring opening)

**C=CC(=S)C=S.C=NC(=O)CC**
CCC(=O)N1CCC=C(C=S)S1	7.2 ± 0.9  ([4+2] cycloaddition)
C=CC1(C=S)CN=C(CC)OS1	18.2 ± 0.9  ([4+2] cycloaddition)
C=CC(=S)C1CN=C(CC)OS1	18.6 ± 0.8  ([4+2] cycloaddition)
C=NC1(CC)CC2/C(=C\[S-])[S+]2O1	35.4 ± 0.9
C=CC(C=S)SO/C(=C/C)N=C	38.8 ± 0.8  (addition)

**O=C=C1OCC(F)SO1**
O=C(F)C(=O)OCC=S	32.3 ± 2.1

**CC/C(N)=C(/C)NC(=N)Cl**
CC/C(N)=C(/C)N=C=N.Cl	31.6 ± 0.7  (loss of hydrogen chloride)
CCC(N)/C(C)=N\C#N.Cl	48.5 ± 0.7  (loss of hydrogen chloride)
C.C=C(N)/C(C)=N/C(=N)Cl	76.9 ± 0.7  (loss of methane)